Dissociation, calculated (electronic energies, gas phase; products in contact; closed-shell steps only)

reaction energy, barrier in kJ/mol
C=CNC(Br)(CC)C(C)=O → C=C/[NH+]=C(\CC)C(C)=O.[Br-]: 68 ± 3, 106 ± 3
COC([O-])(C=N)CC#N → COC(=O)C=N.[CH2-]C#N: 67 ± 3, 93 ± 3
CCC(N)(N)SF → CCC(N)=[NH2+].F[S-]: 44 ± 2, 103 ± 2
COc1ccc(C)n1C → CC1=CC=C=[N+]1C.C[O-]: 456 ± 9, 457 ± 9
CNC(Cl)/C(C)=C(/C)N → CN/C=C(/C)C(C)=[NH2+].[Cl-]: 23 ± 3, 72 ± 3
NC1NOCN1OBr → NC1NOC[N+]1=O.[Br-]: 63 ± 9, 96 ± 10
CO/C=C(\[O-])F → COC=C=O.[F-]: 94 ± 2, 124 ± 2
CCOC(Cl)(NC)C(C)C → CCO/C(=[NH+]\C)C(C)C.[Cl-]: 1 ± 3, 48 ± 3